Calculated relative energies of isomers, kJ/mol (gas phase, no zero-point energy; best shapes found)

| isomer | energy |
|---|---|
| CSC(C)N=C(C)C | 0 |
| C=C(C)NC(C)SC | 11 ± 2 |
| C=C(C)NSC(C)C | 23 ± 2 |

---

| isomer | energy |
|---|---|
| C=C=CCBr | 0 |
| C#CCCBr | 2 ± 1 |
| C#CC(C)Br | 6 ± 1 |
| BrC=C1CC1 | 26 ± 1 |

---

| isomer | energy |
|---|---|
| N/N=C(\F)C1CCNCO1 | 0 |
| C[C@H]1NCO[C@@H]1/C(F)=N/N | 1 ± 3 |
| C[C@H]1NCO[C@H]1/C(F)=N/N | 2 ± 3 |
| C=CC(OCN)/C(F)=N/N | 70 ± 3 |

---

| isomer | energy |
|---|---|
| BrCc1ccccc1 | 0 |
| C=C1C=CC(Br)C=C1 | 107 ± 2 |
| BrC=C1C=CCC=C1 | 116 ± 2 |
| BrC[C@]12C=C[C@@H]3[C@H]1[C@@H]32 | 310 ± 2 |

---

| isomer | energy |
|---|---|
| C/C=C(\CBr)C(C)Cl | 0 |
| C=C([C@H](C)Cl)[C@H](C)Br | 0 |
| CC(C)=C(Br)C(C)Cl | 4 ± 2 |
| C=C(C)[C@H](Br)[C@H](C)Cl | 8 ± 2 |
| C[C@H](Cl)[C@@H]1C[C@]1(C)Br | 29 ± 2 |
| C[C@H]1C[C@]1(Br)[C@H](C)Cl | 34 ± 2 |

---

| isomer | energy |
|---|---|
| CNC1SCC/C1=C/O | 0 |
| C/N=C/C(CO)CC=S | 80 ± 3 |
| CN/C=C(/C=C/S)CO | 87 ± 3 |
| CN/C=C(\CO)CC=S | 99 ± 3 |
| CNC/C(=C/C=S)CO | 107 ± 3 |
| C/[NH+]=C\C(=C/C[S-])CO | 211 ± 3 |

---

| isomer | energy |
|---|---|
| C#C/C(C)=C\CCF | 0 |
| C#CC(C)(F)C(=C)C | 12 ± 2 |
| C#CC(C)(F)C1CC1 | 38 ± 2 |

---

| isomer | energy |
|---|---|
| C/C(F)=N/Cl | 0 |
| FC1CN1Cl | 120 ± 1 |
| FN1CC1Cl | 202 ± 1 |

---

| isomer | energy |
|---|---|
| C/C(CSC(C)ON)=N/C#N | 0 |
| C/C(=C\SC(C)ON)N=C=N | 30 ± 3 |
| C/C(=N/C=N)[C@H]1S[C@]1(C)ON | 40 ± 3 |

---

| isomer | energy |
|---|---|
| CC1=C(C=N)CNCC1 | 0 |
| C=C(C)/C(C=N)=C\NC | 54 ± 3 |
| C/N=C/C(C=N)=C(C)C | 57 ± 3 |
| C/N=C/[C@]1(C=N)C[C@H]1C | 87 ± 3 |
| C=C(C)/C(=C/N)C1CN1 | 98 ± 3 |